C[SiH2]Cl with 6 partners: lowest computed barriers found (gas phase, electronic energies; reactants and products apart; closed-shell steps only; from a machine-learned potential, ±1.6 kJ/mol)

dimethylborane: CB(C)Cl.C[SiH3], barrier 79 kJ/mol, ΔE -3 kJ/mol
acetic acid: C[SiH2]OC(C)(O)Cl, barrier 103 kJ/mol, ΔE 31 kJ/mol
hydrogen fluoride: C[SiH2]F.Cl, barrier 117 kJ/mol, ΔE -36 kJ/mol
hydrogen sulfide: C[SiH2]S.Cl, barrier 152 kJ/mol, ΔE 42 kJ/mol
methanethiol: CS[SiH](C)Cl.[H][H], barrier 186 kJ/mol, ΔE -52 kJ/mol
trimethylphosphine: C=P(C)(C)[SiH](C)Cl.[H][H], barrier 244 kJ/mol, ΔE 156 kJ/mol